[R]C=CC with vinyl alcohol (addition): calculated barriers against R (gas phase, no zero-point energy; relative to separate molecules; lowest routes found; ±2 kJ/mol)

R = chloromethyl: C/C=C/CCl.C=CO → CCC(CCl)CC=O

| R | barrier relative to R = H (kJ/mol) | reaction energy (kJ/mol) |
|---|---|---|
| phenyl | -6 | -117 |
| phenoxy | -5 | -137 |
| hydroxymethyl | -1 | -133 |
| H | 0 | -135 |
| fluoro | 0 | -142 |
| ethyl | 0 | -126 |
| chloromethyl | +2 | -137 |
| difluoromethyl | +6 | -137 |
| trifluoromethoxy | +14 | -144 |
(R = H: 125 kJ/mol)